Ring opening, calculated (electronic energies, gas phase; closed-shell steps only; machine-learned potential)

barrier, reaction energy in eV
C#C[C@@H]1N[C@@]1(C=S)N=S | C#C/C=[NH+]\C(C=S)=N/[S-] | 0.52 ± 0.09 | -0.77 ± 0.09
CC1(N)C(Br)=C1Br | C/C(N)=C(\Br)[C]Br | 0.62 ± 0.02 | -0.07 ± 0.02
CC1=C2CN2C(=S)N1C | C=C1N=C([S-])[N+](C)=C1C | 0.64 ± 0.03 | -1.64 ± 0.03
C[C@@]1(C=N)C(F)=C[C@@H]1N | C/C(C=N)=C(F)/C=C/N | 0.67 ± 0.03 | -0.82 ± 0.03
CSC1=CC=CCO1 | C=C/C=C\C(=O)SC | 0.83 ± 0.02 | -0.36 ± 0.02
N=C1[C@@H](C[SiH3])CC2=NC[C@H]12 | C=NC1=CC(=N)C(C[SiH3])C1 | 1.02 ± 0.03 | -0.97 ± 0.03
C=C1C=CC1(C)N | C=C=C/C=C(\C)N | 1.40 ± 0.02 | -0.07 ± 0.02
C=NC1(C#CCC)CC(Br)=N1 | C=N/C(C#CCC)=N/C(=C)Br | 1.42 ± 0.03 | -0.26 ± 0.03
NC1(O)CN=N1 | C=N/N=C(\N)O | 1.47 ± 0.02 | -1.19 ± 0.02
COC1(O)NP1C | CO/C(O)=[NH+]\[P-]C | 1.48 ± 0.02 | 0.84 ± 0.02
CC/N=N/[C@@]1(Br)C=C[C@@H]1C | C/C=C/C=C(Br)/N=N/CC | 1.59 ± 0.03 | -0.40 ± 0.03
C1SP2CNN12 | [S-]C[N+]1=PCN1 | 1.59 ± 0.09 | 1.23 ± 0.02
CC1=CC(C)C1 | C=C(C)/C=C\C | 1.76 ± 0.01 | -0.29 ± 0.01
C1OC2(CN2)CS1 | [CH2-]/[NH+]=C1\CSCO1 | 1.81 ± 0.02 | 1.13 ± 0.02
O=CC1(C(Cl)(Cl)CO)NO1 | O=C/C(=[NH+]/[O-])C(Cl)(Cl)CO | 2.05 ± 0.09 | -0.52 ± 0.03
CC[C@@H](C)[C@H](O)N1CC1 | C=[N+]([CH2-])[C@@H](O)[C@H](C)CC | 2.16 ± 0.03 | 1.07 ± 0.03
CC1=NSC(C)(C)OC1 | CC(C)=[O+]C/C(C)=N\[S-] | 2.59 ± 0.09 | 2.45 ± 0.09